Lowest calculated barriers found (gas phase, electronic energies; closed-shell steps only; ±0.6 kcal/mol)

{"reactant": "CC1(C)OC/C1=C\\Cl", "reactions_kcal_mol": [{"product": "C=C(C)/C(=C/Cl)CO", "barrier": 61, "reaction_energy": -8}]}